Addition, calculated reaction energy and barrier (electronic energies, gas phase; relative to separate molecules; closed-shell steps only; ±3 kJ/mol)

reaction energy, barrier in kJ/mol
- C/N=C/SC.c1c[nH]cn1 → C=N[C@H](SC)[C@H]1CN=CN1: +13, 192
- C/N=C\C(F)(F)F.c1cc[nH]c1 → CN[C@H]([C@H]1C=CN=C1)C(F)(F)F: -28, 124
- C/N=C/c1ccccc1.N → C/N=C/C1=CC=CC(N)C1: +74, 300
- C#N.C=NCc1ccccc1 → N=CC/N=C/c1ccccc1: -70, 138
- C=NCOc1ccccc1.C=P → C=NCOC1(P=C)C=CC=CC1: +52, 209
- C/C=N/C.C=CO → C=CN(C)CCO: -50, 196